[R]C=C[N+](=O)[O-] with hydrogen bromide (addition): computed barriers for 5 substituents R (gas phase, electronic energies; relative to separate molecules; lowest routes found)

R = ethynyl: Br.C#C/C=C/[N+](=O)[O-] → C#CC(Br)C[N+](=O)[O-]

| R | barrier (kJ/mol) | reaction energy (kJ/mol) |
|---|---|---|
| dimethylphosphino | 159 ± 3 | -83 ± 3 |
| ethynyl | 167 ± 9 | -68 ± 2 |
| H | 177 ± 2 | -87 ± 2 |
| cyanomethyl | 178 ± 3 | -85 ± 3 |
| trifluoromethyl | 195 ± 3 | -87 ± 3 |